[3,3] sigmatropic shift, calculated (gas phase, no zero-point energy; closed-shell steps only; machine-learned potential)

(barrier, reaction energy; kcal/mol)
CC(=S)OC1(OCBr)C=N1 | CC(=O)SC1N=C1OCBr | 10.1 ± 0.8 | -11.4 ± 0.7
O=C=C(F)P1NC1=O | N=C1OC(=O)C(F)=P1 | 13.2 ± 0.6 | -37.1 ± 0.6
C=CO[C@](C)(C=C)N[C@H](C)O | C/C(=C\CCC=O)NC(C)O | 18.1 ± 0.8 | -18.0 ± 0.8
C=C1[C@H](C)[C@@H]1N=N | C/C=C1/C=NNC1 | 31.4 ± 2.1 | -44.6 ± 0.5
C#CC(C)(S)ON=C | CC(S)=C=CCN=O | 37.6 ± 0.6 | +2.2 ± 0.6
C#CC=C=CCC(=C)C | C#CC(C#C)CC(=C)C | 37.8 ± 0.4 | +5.5 ± 0.4
NCC=C=COc1ccccc1 | C#C[C@H](CN)[C@@H]1C=CC=CC1=O | 39.8 ± 0.8 | +6.7 ± 0.9
C=COC(C)(F)C(=C)F | C/C(F)=C(/F)CCC=O | 40.4 ± 0.7 | -10.2 ± 0.6
C=C=CCOC(C)=O | C=CC(=C)OC(C)=O | 41.6 ± 0.3 | -13.2 ± 0.3
S=C1CCC=NOC1=S | C=CN1OC(=S)C(=C)S1 | 43.9 ± 0.7 | +14.9 ± 0.6
C=C=CCc1cccs1 | C#CCC1C=CSC1=C | 46.4 ± 0.6 | +19.2 ± 0.6
C=C=CP1CC1=O | C#CCOC1=PC1 | 47.2 ± 0.5 | +22.1 ± 0.5
C=C=CCCC#N | C=C=NC(=C)C=C | 49.4 ± 0.5 | +15.3 ± 0.5
C#CC1(CC)CCOC1=C=O | CCC1=C=COC#COCC1 | 58.7 ± 0.4 | +46.4 ± 0.4
CC=C=CCS(C)(=O)=O | C#CC(C)OS(=C)(C)=O | 81.4 ± 0.7 | +58.4 ± 0.6